Lowest calculated barriers found (gas phase, electronic energies; products apart; closed-shell steps only; from a machine-learned potential)

**CC#CCCN(C)N**
→ C=NCCC#CC.N: reaction energy -0.37 ± 0.02 eV, barrier 2.96 ± 0.09 eV  (loss of ammonia)
→ CC#CC/C=N\C.N: reaction energy -0.32 ± 0.02 eV, barrier 3.42 ± 0.02 eV  (loss of ammonia)